Computed reactions and barriers (gas phase, electronic energies; ±3 kJ/mol)

CC(=CC(CN=O)=[CH2:1])[CH3:2]>>CC(/C=C(/CN=O)[CH3:1])=[CH2:2]
broken C2–H3; formed C1–H3
barrier 158 kJ/mol; reaction energy -1 kJ/mol

C=C(C=C(C)C)[CH2:1][N:2]=O>>C=C(C=C(C)C)/[CH:1]=[NH+:2]\[O-]
broken C1–H3; formed N2–H3
barrier 190 kJ/mol; reaction energy -40 kJ/mol

C=[C:1](C=C(C)C)[CH2:2][N:3]=O>>C=[C:1](C=C(C)C)[N+:3]([O-])=[CH2:2]
broken C1–C2; formed C1–N3
barrier 204 kJ/mol; reaction energy -9 kJ/mol

C=C(C=C(C)C)[CH2:1]N=[O:2]>>C=C(C=C(C)C)/[CH:1]=N/[OH:2]
broken C1–H3; formed O2–H3
barrier 241 kJ/mol; reaction energy -81 kJ/mol

C=C([CH:1]=[C:2](C)C)[CH2:3]N=[O:4]>>C=C1[CH2:1][C:2](C)(C)[O:4]N=[CH:3]1
broken C3–H5; formed C1–H5, C2–O4
barrier 257 kJ/mol; reaction energy -129 kJ/mol

C=C(CN=O)[CH:1]=[C:2](C)[CH3:3]>>C=C(CN=O)[C@H:1]1[C@H:2](C)[CH2:3]1
broken C3–H4; formed C1–C3, C2–H4
barrier 294 kJ/mol; reaction energy 34 kJ/mol